Computed reactions, easiest found (gas phase, no zero-point energy; products apart; ±0.5 kcal/mol)

product, reaction energy, barrier (kcal/mol)

Reactions of OC(Cl)CS
Cl.O=CCS	14	36
Cl.O/C=C/S	21	49
OC(S)CCl	4	52
CC(=O)Cl.S	3	76
C=CO.SCl	32	81
OCC(S)Cl	6	86
CS.O=CCl	15	93